Addition, calculated (electronic energies, gas phase; relative to separate molecules; machine-learned potential, ±0.8 kcal/mol)

reaction energy, barrier in kcal/mol
C=NC(=C)CO.COC([SiH3])=S → C/N=C(/CO)C[SiH2]C(=S)OC: -39, 23
C=CC(=S)ON.C[C@@H]1[C@H]2C[C@@]12P → C[C@@H]1[C@H]2C[C@@]12P[C@H](C)C(=S)ON: -28, 38
CC(=O)NCF.N[C@@H]1C[C@@H]1C=O → C/C(=N/CF)O[C@H](O)[C@H]1C[C@H]1N: 7, 42
C/C=N\C(=O)F.CSNC1CC1 → CC(CSNC1CC1)/N=C(\O)F: -10, 48
COC(=O)S.O=C1N=NC1O → COC(O)(S)N1N=C(O)C1=O: -4, 48
C=C1OC1(C)C.CNP(C)C → C[NH+](C[C-]1OC1(C)C)P(C)C: 45, 52